Calculated reactions, lowest barriers found (gas phase, electronic energies; reactants and products apart; closed-shell steps only; machine-learned potential)

Reactions of OC[C@@]1(F)C[C@H]1F
- OC/C(F)=C\CF: ΔE -9 ± 1 kcal/mol   activation energy 65 ± 2 kcal/mol
- O/C=C(\F)CCF: ΔE -14 ± 1 kcal/mol   activation energy 73 ± 2 kcal/mol
- F.O/C=C1\CC1F: ΔE 18 ± 1 kcal/mol   activation energy 73 ± 1 kcal/mol  (loss of hydrogen fluoride)
- F.OCC1=CC1F: ΔE 28 ± 1 kcal/mol   activation energy 76 ± 1 kcal/mol  (loss of hydrogen fluoride)
- F.OCC1(F)C=C1: ΔE 28 ± 1 kcal/mol   activation energy 78 ± 1 kcal/mol  (loss of hydrogen fluoride)
- F.OCC1=C(F)C1: ΔE 40 ± 1 kcal/mol   activation energy 86 ± 1 kcal/mol  (loss of hydrogen fluoride)

---

Reactions of C=NC1(Cl)C=C(C)CC1=O
- C=NC1=CC(C)=CC1=O.Cl: ΔE 17 ± 1 kcal/mol   activation energy 32 ± 1 kcal/mol  (loss of hydrogen chloride)
- CC1=CC2(Cl)NCOC2=C1: ΔE 12 ± 1 kcal/mol   activation energy 51 ± 1 kcal/mol

---

Reactions of C[C@@H]1[C@H](O)[C@]1(Br)C=O
- CC(C=O)/C(Br)=C\O: ΔE -8 ± 1 kcal/mol   activation energy 11 ± 1 kcal/mol

---

Reactions of C#COC1CS1.NC(O)CCl
- C=C(O[C@@H](N)CCl)O[C@@H]1CS1: ΔE -45 ± 1 kcal/mol   activation energy 44 ± 1 kcal/mol  (addition)
- O[C@@H](CCl)NC[C]O[C@H]1CS1: ΔE 10 ± 1 kcal/mol   activation energy 65 ± 2 kcal/mol  (addition)